[1,4] hydrogen shift, calculated reaction energy (gas phase, no zero-point energy; closed-shell steps only; from a machine-learned potential)

(reaction energy; kJ/mol)
COC1=CSC1>>C=[O+][C-]1CSC1  201 ± 2
O=C1CC=C(F)C(=O)C1=S>>O=C1C=CC(F)=C([O-])C1=[SH+]  66 ± 10
C=N/C(C)=C(\O)C=O>>C=[NH+]/C(C)=C(\[O-])C=O  38 ± 2
CCCN/C(=C\O)PN>>CCCNC(CO)=[PH]=N  111 ± 3
C=C=N/C=C(\C)F>>C=[C-]/[NH+]=C/C(=C)F  179 ± 2
NSC(=C=O)[C@@H]1C[C@H]1F>>N=[S+]/C(=C/[O-])[C@@H]1C[C@H]1F  50 ± 3